Computed reactions, easiest found (electronic energies, gas phase; reactants and products apart; ±0.6 kcal/mol)

FCC1C=CCC1.O=COO
1. FC[C@H]1CC[C@@H]2O[C@H]12.O=CO; barrier 15 kcal/mol, ΔE = -52 kcal/mol
2. OO[C@H](O)[C@@H]1C=C(CF)CC1; barrier 45 kcal/mol, ΔE = -6 kcal/mol
3. OOCO[C@H]1C=CC[C@H]1CF; barrier 53 kcal/mol, ΔE = +9 kcal/mol
O=C1OB(CO)C1Cl
1. O=BCO.O=C=CCl; barrier 30 kcal/mol, ΔE = +24 kcal/mol
2. O=C(O)C(Cl)B1CO1; barrier 42 kcal/mol, ΔE = +6 kcal/mol
3. O=C(Cl)C1OB1CO; barrier 48 kcal/mol, ΔE = +17 kcal/mol
4. O=C(CCl)OB1CO1; barrier 49 kcal/mol, ΔE = -13 kcal/mol
O=C(O)C[C]O
1. C=C(O)O.[C-]#[O+]; barrier 7 kcal/mol, ΔE = -26 kcal/mol
2. C=C=O.O.[C-]#[O+]; barrier 24 kcal/mol, ΔE = -15 kcal/mol
3. C=C=O.O=CO; barrier 42 kcal/mol, ΔE = -24 kcal/mol
4. O[C]C=C(O)O; barrier 69 kcal/mol, ΔE = +21 kcal/mol